Lowest calculated barriers found (gas phase, no zero-point energy; products apart)

Start: C[C@]1(Cl)[C@H]2CN1O2

| product | barrier (kcal/mol) | reaction energy (kcal/mol) | kind |
|---|---|---|---|
| C=NC(C)(Cl)C=O | 20 ± 2 | -77 ± 1 |  |


Start: CC(=O)OC(O)(O)C[N+](=O)[O-]

| product | barrier (kcal/mol) | reaction energy (kcal/mol) | kind |
|---|---|---|---|
| C=[N+]([O-])O.CC(=O)OC(=O)O | 37 ± 1 | 18 ± 1 |  |
| CC(=O)OCC(=O)O.O=NO | 44 ± 1 | 2 ± 1 |  |
| CC(=O)OC(O)(O)/C=[N+](/[O-])O | 68 ± 1 | 19 ± 1 | [1,3] hydrogen shift |
| CC(=O)OC(O)(O)CON=O | 70 ± 1 | 3 ± 1 | [1,2] shift of a group |
| CC1(ON=O)OCC(O)(O)O1 | 78 ± 1 | 10 ± 1 |  |